Easiest reactions found, calculated (electronic energies, gas phase; reactants and products apart; closed-shell steps only; ±0.8 kcal/mol)

product, barrier, reaction energy (kcal/mol)

CC(C)OC(=O)Cc1cccs1
C=CC.O=C(O)Cc1cccs1	51	20  (loss of propene)
CC(C)O/C(O)=C\c1cccs1	70	22  ([1,3] hydrogen shift)
CC(C)O.O=C=Cc1cccs1	75	40
CC(C)=O.O[C]Cc1cccs1	106	77  (loss of acetone)
[OH2+]Cc1cccs1
OCc1ccc[sH+]1	20	9  ([1,4] hydrogen shift)
CN(O)C1(Cl)CN(O)C1=O
C/N=C(/Cl)CN(O)C(=O)O	62	-49
C=NC1(Cl)CN(O)C1=O.O	66	-19  (loss of water)
CN(O)C1(Cl)C=NC1=O.O	76	-11  (loss of water)
C=C1N[C@@H](N)B(O)[C@@]1(C)CC
C=C1N=CB(O)C1(C)CC.N	57	12  (loss of ammonia)
N#CC1=C(N)N1.O=CP12=NC1C2
N#C[C@@]1(C(=N)N)[C@H]2CP(C=O)N21	3	-69
N#CC1(N2CCP2C=O)N=C1N	14	-56
N#CC1(C(=O)P23=NC2C3)NC1N	40	-65  (addition)
CCC(C)OC(=O)CB(O)O
C=C(OB(O)O)OC(C)CC	36	5  ([1,3] shift of a group)
C=CCC.O=C(O)CB(O)O	52	20
C/C=C\C.O=C(O)CB(O)O	58	18
C/C=C/C.O=C(O)CB(O)O	63	17
CCC(C)O.O=C=CB(O)O	72	33
CC(O)CCC(=O)CB(O)O	93	11
CCCC(C)OC(C)=O
C/C=C/CC.CC(=O)O	51	17  (loss of acetic acid)
C=CCCC.CC(=O)O	52	19  (loss of acetic acid)
C=C=O.CCCC(C)O	77	42  (loss of ketene)
CC(C)=O.CCCC=O	96	27  (loss of acetone)
CCCCOC(C)F
C=COCCCC.F	54	21  (loss of hydrogen fluoride)
C=CF.CCCCO	80	29